Calculated barriers for different R in [R]CN=C=O with hydroxylamine (addition) (electronic energies, gas phase; relative to separate molecules; closed-shell steps only; lowest routes found; from a machine-learned potential, ±0.6 kcal/mol)

R = tert-butyl: CC(C)(C)CN=C=O.NO → CC(C)(C)C/N=C(/O)ON

| R | barrier relative to R = H (kcal/mol) | reaction energy (kcal/mol) |
|---|---|---|
| fluoromethyl | 1.2 | 1.4 |
| amino | 2.9 | 1.1 |
| H | 0.0 | 2.4 |
| tert-butyl | 0.1 | 2.8 |
| carboxy | -0.3 | -0.8 |
| oxiranyl | 0.7 | -1.9 |
| 2-oxopropyl | -0.9 | 1.8 |
| ethynyl | -0.2 | -3.2 |
| dimethylphosphino | -1.7 | -0.9 |
| mercapto | -1.5 | -3.9 |
| chloro | -1.7 | -4.9 |
(R = H: 43.4 kcal/mol)